[R]CC#N with hydrogen cyanide (addition): calculated barriers for 18 substituents R (gas phase, electronic energies; relative to separate molecules; lowest routes found)

R = isopropyl: C#N.CC(C)CC#N → CC(C)C=C=NC=N

barrier, reaction energy (kJ/mol)
- dihydroxyboryl  187 ± 2  +53 ± 2
- isopropyl  194 ± 2  +82 ± 2
- silyl  176 ± 2  +57 ± 2
- trifluoromethoxy  193 ± 3  +88 ± 3
- methylthio  184 ± 2  +75 ± 2
- 2-hydroxyethyl  199 ± 2  +73 ± 2
- methyl  194 ± 2  +81 ± 2
- amino  195 ± 2  +85 ± 2
- cyano  166 ± 2  +55 ± 2
- chloro  188 ± 2  +84 ± 2
- hydroxy  194 ± 2  +89 ± 2
- chloromethyl  190 ± 2  +78 ± 2
- 4-methoxyphenyl  187 ± 4  +64 ± 4
- methylsulfinyl  185 ± 2  +71 ± 2
- methoxy  192 ± 2  +86 ± 2
- H  196 ± 2  +86 ± 1
- cyclobutyl  192 ± 3  +80 ± 3
- 4-pyridyl  175 ± 3  +61 ± 3